Calculated reactions, lowest barriers found (gas phase, no zero-point energy; reactants and products apart; closed-shell steps only; from a machine-learned potential)

CNC1=C=CC=C1
* C=[NH+][c-]1cccc1, barrier 16 ± 2 kcal/mol; energy change -44 ± 2 kcal/mol
* CN=C1C=CC=C1, barrier 17 ± 2 kcal/mol; energy change -59 ± 2 kcal/mol
* CNC1=CC=C=C1, barrier 58 ± 2 kcal/mol; energy change 1 ± 2 kcal/mol

* * *

NC1CNS1
* [NH2+]=CCN[S-], barrier 30 ± 2 kcal/mol; energy change 28 ± 2 kcal/mol
* N=CCNS, barrier 30 ± 1 kcal/mol; energy change -4 ± 1 kcal/mol
* C=N.NC=S, barrier 57 ± 2 kcal/mol; energy change -4 ± 1 kcal/mol

* * *

C=C=NC#CC.O=C/C=C/F
* C=C1N=C=C(C)[C@@H](F)[C@@H]1C=O, barrier 22 ± 1 kcal/mol; energy change -30 ± 1 kcal/mol

* * *

C=C/N=N/S.CC1OCCP1
* C/C=N\N(S)P1CCOC1C, barrier 28 ± 1 kcal/mol; energy change -26 ± 1 kcal/mol
* CC1OCCP1C/C=N\NS, barrier 28 ± 1 kcal/mol; energy change -23 ± 1 kcal/mol
* C[C@@H]1OC[C@@H](C/C=N\NS)P1, barrier 50 ± 1 kcal/mol; energy change -16 ± 1 kcal/mol

* * *

C/N=N\C(C)=C(\C)CN
* C=[NH+][N-]/C(C)=C(/C)CN, barrier 61 ± 1 kcal/mol; energy change 10 ± 1 kcal/mol

* * *

CCCC(=O)C=C(C)C
* CCCC1=CC(C)(C)O1, barrier 51 ± 1 kcal/mol; energy change 22 ± 1 kcal/mol
* C=C.C=C(O)C=C(C)C, barrier 62 ± 1 kcal/mol; energy change 38 ± 1 kcal/mol
* C=C(C)/C=C(\O)CCC, barrier 63 ± 1 kcal/mol; energy change 9 ± 1 kcal/mol
* C=C(C)C=C=O.CCC, barrier 82 ± 1 kcal/mol; energy change 28 ± 1 kcal/mol

* * *

O=C=NC#CF.O[C@@]12CS[C@@H]1C2
* O=C1C[C@]2(O)CS[C@@H]2N1C#CF, barrier 42 ± 1 kcal/mol; energy change -48 ± 1 kcal/mol

* * *

BrC1N=CCO1.CC#CSCBr
* C=C=C(SCBr)[C@@H]1CO[C@@H](Br)N1, barrier 30 ± 1 kcal/mol; energy change -19 ± 1 kcal/mol
* C/C(=C\SCBr)C1COC(Br)=N1, barrier 41 ± 1 kcal/mol; energy change -41 ± 1 kcal/mol

* * *

CC(=O)Nc1cccs1.c1ccoc1
* CC(=O)N[C@@]12SC=C[C@@H]1[C@H]1C=C[C@@H]2O1, barrier 32 ± 1 kcal/mol; energy change 4 ± 1 kcal/mol
* CC(=O)NC1=C[C@@H]2[C@H](S1)[C@@H]1C=C[C@H]2O1, barrier 33 ± 1 kcal/mol; energy change 4 ± 1 kcal/mol
* CC(=O)N[C@@]12C=C[C@@H](S1)[C@H]1OC=C[C@H]12, barrier 36 ± 1 kcal/mol; energy change 8 ± 1 kcal/mol
* C[C@@]1(Nc2cccs2)O[C@H]2C=C[C@@H]1O2, barrier 41 ± 1 kcal/mol; energy change 19 ± 1 kcal/mol
* CC(=O)/N=C1/SC=C[C@@H]1[C@@H]1C=COC1, barrier 44 ± 1 kcal/mol; energy change 11 ± 1 kcal/mol
* CC(=O)/N=C1/SC=C[C@@H]1[C@H]1C=COC1, barrier 44 ± 1 kcal/mol; energy change 11 ± 1 kcal/mol
* CC(=O)Nc1sccc1C1C=CCO1, barrier 53 ± 1 kcal/mol; energy change -7 ± 1 kcal/mol
* CC(=O)NC1(c2ccco2)C=CCS1, barrier 58 ± 1 kcal/mol; energy change -5 ± 1 kcal/mol

* * *

C=COC.CP(C)CC(N)=O
* COCCNC(=O)CP(C)C, barrier 79 ± 1 kcal/mol; energy change -17 ± 1 kcal/mol

* * *

C#C[C@@](S)(N=C)[C@@](C)(N)Br
* C#C[C@@]([S-])([NH+]=C)[C@@](C)(N)Br, barrier 32 ± 1 kcal/mol; energy change 18 ± 1 kcal/mol
* C#N.C=C=C(S)C(C)(N)Br, barrier 46 ± 1 kcal/mol; energy change -2 ± 1 kcal/mol
* C=C=C(S)N=C.CC(=N)Br, barrier 54 ± 1 kcal/mol; energy change 16 ± 1 kcal/mol
* C=C(N)Br.C=C=C(S)N=C, barrier 60 ± 1 kcal/mol; energy change 26 ± 1 kcal/mol
* C#C[C@@]1(S)NCN[C@@]1(C)Br, barrier 61 ± 1 kcal/mol; energy change -6 ± 1 kcal/mol
* C=NC1=C(S)CCC1(N)Br, barrier 80 ± 1 kcal/mol; energy change -39 ± 1 kcal/mol

* * *

FC1=NC1Br.S=CC1CC=N1
* F[C@@]1(S/C=C2\CC=N2)N[C@H]1Br, barrier 14 ± 1 kcal/mol; energy change -32 ± 1 kcal/mol
* F[C@@]1([C@H](S)[C@@H]2CC=N2)N=C1Br, barrier 26 ± 1 kcal/mol; energy change -33 ± 1 kcal/mol
* F[C@@H]1[C@H](Br)N1[C@@H]1CC(C=S)=N1, barrier 27 ± 1 kcal/mol; energy change -37 ± 1 kcal/mol
* F[C@@H]1[C@H](Br)N1S/C=C1\CC=N1, barrier 29 ± 1 kcal/mol; energy change -22 ± 1 kcal/mol